Lowest calculated barriers found (gas phase, electronic energies; reactants and products apart; closed-shell steps only)

Start: CC1=C(N)C=CCC1
- CC1CC=CC=C1N: barrier 43 ± 1 kcal/mol, ΔE = -2 ± 1 kcal/mol  ([1,5] hydrogen shift)
- C=C1CCCC=C1N: barrier 66 ± 1 kcal/mol, ΔE = -1 ± 1 kcal/mol  ([1,5] hydrogen shift)
- C[C@@]12C[C@@H]1CC=C2N: barrier 67 ± 1 kcal/mol, ΔE = 10 ± 1 kcal/mol
- CC1=CC[C@@H]2C[C@]12N: barrier 78 ± 1 kcal/mol, ΔE = 13 ± 1 kcal/mol

Start: C/N=C/C=C\Cc1ccccc1
- C/N=C/C/C=C/c1ccccc1: barrier 78 ± 1 kcal/mol, ΔE = 0 ± 1 kcal/mol  ([1,3] hydrogen shift)

Start: FC(F)/C=C/C=N\S
- FC(F)C/C=C\N=S: barrier 35 ± 1 kcal/mol, ΔE = 12 ± 2 kcal/mol  ([1,5] hydrogen shift)

Start: CC(=O)O/C=C\C=N\S
- CC(=O)N(S)/C=C\C=O: barrier 21 ± 1 kcal/mol, ΔE = 4 ± 1 kcal/mol  ([1,5] shift of a group)
- C[C@]12O[C@H](C=CN1S)O2: barrier 50 ± 1 kcal/mol, ΔE = 27 ± 1 kcal/mol
- C=C=O.O=CC/C=N/S: barrier 65 ± 1 kcal/mol, ΔE = 34 ± 1 kcal/mol  (loss of ketene)
- CC(=O)OC=C=CNS: barrier 71 ± 1 kcal/mol, ΔE = 25 ± 1 kcal/mol  ([1,3] hydrogen shift)

Start: C1C2[SiH2]ON12.CB(N)O
- CB(N)O[SiH2]ON1CC1: barrier 17 ± 1 kcal/mol, ΔE = -53 ± 1 kcal/mol
- CB(O)N[SiH2]ON1CC1: barrier 31 ± 1 kcal/mol, ΔE = -41 ± 1 kcal/mol

Start: N=C/N=C1\SN1C=S
- N=Cn1scnc1=S: barrier 18 ± 2 kcal/mol, ΔE = -42 ± 1 kcal/mol  ([3,3] sigmatropic shift)